Calculated reactions, lowest barriers found (electronic energies, gas phase; products apart; machine-learned potential)

reactant: CCC(C)O/C(F)=C/O
product: C=CCC.O=C(F)CO
barrier: 36 ± 1 kcal/mol
reaction energy: -4 ± 1 kcal/mol

reactant: CCC(C)O/C(F)=C/O
product: C[C@@H]1CC[C@@](F)(CO)O1
barrier: 94 ± 1 kcal/mol
reaction energy: -27 ± 1 kcal/mol

---

reactant: COC(=S)OCC(C)=O
product: C=C1COC(S)(OC)O1
barrier: 55 ± 1 kcal/mol
reaction energy: 18 ± 1 kcal/mol

reactant: COC(=S)OCC(C)=O
product: COC(=O)SCC(C)=O
barrier: 56 ± 1 kcal/mol
reaction energy: -17 ± 1 kcal/mol

reactant: COC(=S)OCC(C)=O
product: C=C(O)COC(=S)OC
barrier: 67 ± 1 kcal/mol
reaction energy: 11 ± 1 kcal/mol

reactant: COC(=S)OCC(C)=O
product: COCC(C)=O.O=C=S
barrier: 68 ± 1 kcal/mol
reaction energy: -6 ± 1 kcal/mol

reactant: COC(=S)OCC(C)=O
product: COC(=S)O/C=C(\C)O
barrier: 71 ± 1 kcal/mol
reaction energy: 12 ± 1 kcal/mol

reactant: COC(=S)OCC(C)=O
product: CC(=O)C=O.COC=S
barrier: 84 ± 2 kcal/mol
reaction energy: 22 ± 1 kcal/mol

reactant: COC(=S)OCC(C)=O
product: C=O.CC(=O)COC=S
barrier: 94 ± 2 kcal/mol
reaction energy: 27 ± 1 kcal/mol